Calculated barriers (electronic energies, gas phase; machine-learned potential)

Reactions of C[C@H]1C(=S)[C@]1(F)Cl

| product | barrier (kcal/mol) | kind |
|---|---|---|
| C/C=C(\F)C(=S)Cl | 37 ± 2 |  |
| CC1=C(F)C1=S.Cl | 64 ± 1 | loss of hydrogen chloride |